Isomers, calculated energies in kJ/mol (gas phase, electronic energies; best shapes found; from a machine-learned potential, ±3 kJ/mol)

C[C@@H](C=O)O[C@H](C=N)NN < C[C@H](O)[C@@H]1N[C@H](/C=N/N)O1 < C[C@@H]1O[C@@H](NN)[C@H]2N[C@@H]1O2
0, 21, 27

---

N/C(=N/N=C=S)[Si](N)(N)F < NC#[N+][Si](N)(N)/N=C(\F)[S-] < NC1=NN(C(F)=S)[Si]1(N)N < N=C1NN(C(F)=S)[Si]1(N)N
0, 97, 149, 186

---

C/C(=C/[SiH3])C(=O)F < CC1(F)C=C1O[SiH3] < C[C@@]1(F)C(=O)[C@@H]1[SiH3]
0, 137, 167

---

C=C1S[C@@H](C)C[C@@H]1C < C/C=C1\CCC(C)S1 < C=CC(=C)SC(C)C < CC(C)SC1=CCC1
0, 1, 83, 113